Lowest calculated barriers found (gas phase, electronic energies; products apart; closed-shell steps only; machine-learned potential)

{
 "reactant": "C=C1CNC(C)O1",
 "reactions_kcal_mol": [
  {
   "product": "C=C(O)C/N=C/C",
   "barrier": 45.0,
   "reaction_energy": 6.3,
   "error": 0.5
  },
  {
   "product": "C/C=N/CC(C)=O",
   "barrier": 48.0,
   "reaction_energy": -3.2,
   "error": 0.5
  },
  {
   "product": "C=CNCC(C)=O",
   "barrier": 49.6,
   "reaction_energy": -0.7,
   "error": 0.6
  },
  {
   "product": "C=CNCC(=C)O",
   "barrier": 53.3,
   "reaction_energy": 11.7,
   "error": 0.5
  },
  {
   "product": "C=COC(=C)CN",
   "barrier": 77.4,
   "reaction_energy": 20.0,
   "error": 0.5
  },
  {
   "product": "C.C=C1CN=CO1",
   "barrier": 99.4,
   "reaction_energy": 10.6,
   "error": 0.5,
   "type": "loss of methane"
  }
 ]
}

---

{
 "reactant": "CCC1(S)C=NC1",
 "reactions_kcal_mol": [
  {
   "product": "C=N/C=C(/S)CC",
   "barrier": 33.8,
   "reaction_energy": -7.8,
   "error": 0.5,
   "type": "ring opening"
  },
  {
   "product": "C#N.C=C(S)CC",
   "barrier": 53.6,
   "reaction_energy": -2.0,
   "error": 2.1,
   "type": "retro-[2+2] cycloaddition"
  },
  {
   "product": "CC[C@]12CN[C@H]1S2",
   "barrier": 55.1,
   "reaction_energy": 0.4,
   "error": 0.5
  },
  {
   "product": "CCC(=S)/C=N\\C",
   "barrier": 64.5,
   "reaction_energy": -4.7,
   "error": 0.5
  },
  {
   "product": "[C-]#[N+]CC(S)CC",
   "barrier": 70.8,
   "reaction_energy": -8.0,
   "error": 0.5
  },
  {
   "product": "CCC1=CN=C1.S",
   "barrier": 76.3,
   "reaction_energy": 53.3,
   "error": 2.1,
   "type": "loss of hydrogen sulfide"
  }
 ]
}

---

{
 "reactant": "C[C@H]1O[C@@H](N)CC[SiH2]1",
 "reactions_kcal_mol": [
  {
   "product": "CC(O)[SiH2]CCC=N",
   "barrier": 57.2,
   "reaction_energy": 8.8,
   "error": 0.6
  },
  {
   "product": "CC[SiH2]C(C)OC=N",
   "barrier": 103.1,
   "reaction_energy": 8.0,
   "error": 0.6
  }
 ]
}

---

{
 "reactant": "C1=CC(Oc2ccccc2)C1",
 "reactions_kcal_mol": [
  {
   "product": "C=C/C=C/Oc1ccccc1",
   "barrier": 28.5,
   "reaction_energy": -11.2,
   "error": 0.4,
   "type": "ring opening"
  },
  {
   "product": "O=C1C=CC=C[C@H]1[C@H]1C=CC1",
   "barrier": 45.4,
   "reaction_energy": 10.1,
   "error": 0.5,
   "type": "[3,3] sigmatropic shift"
  },
  {
   "product": "C1=C[C@H]2C3=C[C@@H]1[C@H]1[C@@H]2C[C@H]1O3",
   "barrier": 79.6,
   "reaction_energy": 61.6,
   "error": 0.5
  },
  {
   "product": "C1=C[C@H]2C(=CC1)O[C@@H]1CC=C21",
   "barrier": 101.4,
   "reaction_energy": 33.4,
   "error": 0.5
  }
 ]
}